Calculated reactions, lowest barriers found (electronic energies, gas phase; reactants and products apart)

reactant: B.FC[SiH3]
product: BF.C[SiH3]
reaction energy: -269 ± 1 kJ/mol
barrier: 148 ± 1 kJ/mol

reactant: C=C1C2=C(OC)NCC12
product: C=C=C(C=C)C(=N)OC
reaction energy: -133 ± 3 kJ/mol
barrier: 162 ± 3 kJ/mol

reactant: C=C1C2=C(OC)NCC12
product: COC1=NCC2C(C)=C12
reaction energy: -32 ± 3 kJ/mol
barrier: 188 ± 3 kJ/mol

reactant: C=C1C2=C(OC)NCC12
product: CC1=C2[C@H]1CN[C@]21CO1
reaction energy: +41 ± 3 kJ/mol
barrier: 274 ± 3 kJ/mol

reactant: C=C1C2=C(OC)NCC12
product: COC1=C=C(C)C=CN1
reaction energy: -152 ± 3 kJ/mol
barrier: 306 ± 3 kJ/mol

reactant: C=C1C2=C(OC)NCC12
product: C=C1[C@H]2CN3[C@H](OC)[C@@]123
reaction energy: +169 ± 3 kJ/mol
barrier: 326 ± 9 kJ/mol

reactant: CC(=O)OC(=O)CCCO.Cl
product: CC(=O)O.O=C(Cl)CCCO
reaction energy: -10 ± 3 kJ/mol
barrier: 45 ± 3 kJ/mol

reactant: CC(=O)OC(=O)CCCO.Cl
product: CC(=O)Cl.O=C(O)CCCO
reaction energy: -12 ± 3 kJ/mol
barrier: 113 ± 3 kJ/mol

reactant: CC(=O)OC(=O)CCCO.Cl
product: CC(=O)OC(O)(Cl)CCCO
reaction energy: -21 ± 3 kJ/mol
barrier: 113 ± 3 kJ/mol

reactant: CC(=O)OC(=O)CCCO.Cl
product: CC(O)(Cl)OC(=O)CCCO
reaction energy: -18 ± 3 kJ/mol
barrier: 113 ± 3 kJ/mol